Calculated relative energies of isomers, kJ/mol (electronic energies, gas phase; best shapes found; from a machine-learned potential, ±3 kJ/mol)

C=CC1(C)CNC(=O)OC1  0
CC12CCN(C1)C(=O)OC2  2
C[C@@H]1[C@@H]2NC(=O)OC[C@]12C  20
C=CC(C)(C=O)CNC=O  49
C=CC1(C)CN=C(O)OC1  51
C=CC(C)(CO)CN=C=O  61
C[C@@H]1N2C[C@]1(C)COC2=O  84
C=CC(C)(C=N)COC=O  95
C=CC(C)COC(=O)N=C  97
CC12CCOC(=NC1)OC2  190
C[C@@H]1OC2=NC[C@@]1(C)CO2  292

---

CC(N)(F)ON  0
CC(F)NON  186
CC(NF)ON  238

---

CC1(C)CCC(O)=C1C=S  0
CC1(C)CCC(=O)C12CS2  8
CC1(C)CCC(=O)/C1=C/S  9
CC1(C)CCC(=O)C1C=S  28
CC(C)=CCC(=O)/C=C\S  80
CC1(C)CCC2OSC=C21  104
CC(C)(/C=C\S)CC=C=O  131

---

CNC(=O)/C=C/CO  0
C/[NH+]=C/C([O-])=C\CO  154
CN[C@@H]1C(=O)[C@H]1CO  192
CN[C]C(C=O)CO  218
CN[C@H]1[C@@H]2CO[C@@]21O  219